Isomers by computed energy, kcal/mol (gas phase, electronic energies; best shapes found; ±0.6 kcal/mol)

isomer,energy
CC(CO)NC(=S)C(C)(C)C,0.0
C[C@H]1CO[C@@](S)(C(C)(C)C)N1,8.2
CC(CO)/N=C(/S)C(C)(C)C,18.6
C[C@H]1CO[C@@]([S-])(C(C)(C)C)[NH2+]1,24.9
C=CCOC(N)(S)C(C)(C)C,25.3
C[C@H]1[CH-]O[C@@](S)(C(C)(C)C)[NH2+]1,83.0

isomer,energy
C1=CC2CO[BH-]2[NH2+]1,0.0
C=C[BH-]1[NH2+]C1C=O,15.8
NB[C@H]1[C@H]2CO[C@@H]12,22.6
[BH2-]1[NH+]=C[C@H]2OC[C@@H]12,29.3
C1OC2C1[BH-]1[NH2+]C12,47.8

isomer,energy
COC(=N)[C@H](F)[C@H](C)F,0.0
C[C@H](F)[C@@H](F)C(=N)CO,2.6
C[C@H](F)[C@@H](F)[C@@]1(N)CO1,15.9

isomer,energy
CC1=NC(=O)NCN(C)C1=N,0.0
CC(N=C=O)C(=N)N(C)C=N,6.6
CNCNC(=O)/N=C(/C)C#N,9.1
CC1=NC(O)=NCN(C)C1=N,10.3
CC(=N)C(=N)N(C)CN=C=O,11.6
C=NC(=O)/N=C(/C)C(=N)NC,18.5

isomer,energy
C=NC1=NNCCN1C,0.0
CN=C=NNC/C=N/C,24.6
C=NCCNN=C=NC,25.2
C=N[C-](/N=N\C)[N+](=C)C,53.0
C=NC1=N[NH2+]C[CH-]N1C,57.3

isomer,energy
N=C/C(O)=C1\NS1,0.0
N=C/C(O)=C1/NS1,4.8
OC1=CN/C1=[NH+]\[S-],13.5
OC1=CNC12NS2,14.2
OC1=CN=C1NS,28.4

isomer,energy
[O-]CCCC(Cl)Cc1ccccc1,0.0
OC[CH-]CC(Cl)Cc1ccccc1,25.5
O[CH-]CCC(Cl)Cc1ccccc1,38.9
Cl[CH-]CCCOCc1ccccc1,41.1

isomer,energy
C[C@H](N)[C@H]1CN=C1C=C=N,0.0
C=N/C(C#CN)=C/C(C)N,11.9
C[C@H](N)[C@H]1CN=C1C#CN,14.9

isomer,energy
Cc1c[nH]nc1C,0.0
CC1=NN=CC1C,22.0
CC1=C(C)N=NC1,24.4
C=C1CNN=C1C,25.9

isomer,energy
C/C(S)=C\C(N)=S,0.0
CC(=S)/C=C(/N)S,8.7
C/C(S)=C\C(=N)S,10.4
CC(S)=C=C(N)S,29.3
CC(S)=C=C([NH3+])[S-],49.7